Substituent effects on [R]C=NO ([1,2] hydrogen shift), calculated (electronic energies, gas phase; closed-shell steps only; lowest routes found; from a machine-learned potential)

R = chloro: O/N=C\Cl → [O-]/[NH+]=C\Cl

| R | barrier (kcal/mol) | reaction energy (kcal/mol) |
|---|---|---|
| 4-aminophenyl | 54.1 ± 0.7 | 7.0 ± 0.7 |
| dimethylamino | 54.2 ± 0.4 | 10.4 ± 0.4 |
| phenyl | 54.4 ± 0.6 | 6.9 ± 0.6 |
| 2-hydroxyethyl | 54.4 ± 0.4 | 7.6 ± 0.4 |
| hydroxy | 54.8 ± 0.3 | 11.2 ± 0.3 |
| 4-pyridyl | 54.8 ± 0.6 | 6.9 ± 0.6 |
| amino | 55.0 ± 0.3 | 11.7 ± 0.3 |
| chloromethyl | 56.7 ± 0.3 | 10.3 ± 0.3 |
| fluoromethyl | 57.0 ± 0.3 | 10.5 ± 0.3 |
| vinyl | 57.1 ± 0.4 | 8.8 ± 0.4 |
| H | 57.1 ± 0.2 | 10.9 ± 0.2 |
| cyano | 58.3 ± 0.4 | 10.4 ± 0.4 |
| trifluoromethyl | 58.4 ± 0.5 | 10.9 ± 0.5 |
| chloro | 58.6 ± 0.3 | 14.5 ± 0.3 |